Computed reactions and barriers (gas phase, electronic energies; reactants and products apart; ±0.7 kcal/mol)

CC[N:3]([C:2](C)(C)C(S)=[CH2:1])[NH2:4]>>CC[N:3]=[NH:4].C[C:2](C)=C(S)[CH3:1]
broken C2–N3, N4–H5; formed C1–H5
barrier 45 kcal/mol, reaction energy 9 kcal/mol

CCN(N)C(C)(C)C(=[CH2:1])[SH:2]>>CCN(N)C(C)(C)C([CH3:1])=[S:2]
broken S2–H3; formed C1–H3
barrier 55 kcal/mol, reaction energy -3 kcal/mol

C=[C:1]([SH:2])[C:3](C)(C)N(N)CC>>C=[C:1]=[S:2].CCN(N)[CH:3](C)C
broken C1–C3, S2–H4; formed C3–H4
barrier 81 kcal/mol, reaction energy 25 kcal/mol

CC(C)(N(N)[CH2:3]C)[C:2](S)=[CH2:1]>>CC1(C)N(N)[C@@H:3](C)[CH2:1][C@@H:2]1S
broken C3–H4; formed C1–C3, C2–H4
barrier 104 kcal/mol, reaction energy -22 kcal/mol


C1=NC[NH:3][SiH2:4]1.COC12C[N:1]1[CH2:2]2>>COC12C[N:1]1[SiH2:4]/C=N\C[NH:3][CH2:2]2
broken N1–C2, N3–Si4; formed N1–Si4, C2–N3
barrier 28 kcal/mol, reaction energy -37 kcal/mol


FC1=[C:1](F)OC2C(=[CH:2]2)[CH2:3][O:4]1>>FC([C@:1]1(F)O[C@@H]2C(=[CH2:3])[C@@H:2]21)=[O:4]
broken C3–O4; formed C1–C2
barrier 22 kcal/mol, reaction energy -27 kcal/mol

FC1=[C:1](F)OC[C:4]2=C[CH:3]2[O:2]1>>FC([C:1]1(F)OC[C:4]12C=[CH:3]2)=[O:2]
broken O2–C3; formed C1–C4
barrier 24 kcal/mol, reaction energy -23 kcal/mol

FC1=[C:1](F)OCC2=[CH:4][CH:3]2[O:2]1>>FC([C@@:1]1(F)OCC2=[CH:3][C@H:4]21)=[O:2]
broken O2–C3; formed C1–C4
barrier 26 kcal/mol, reaction energy -23 kcal/mol